Isomers by computed energy, kJ/mol (gas phase, no zero-point energy; best shapes found)

C[C@@H]1C(=O)C[C@@]2(C)S[C@@H]12 < CC(=O)/C(C)=C\C(C)=S < CC(=C=O)C1SC1(C)C < CC(=C=O)C(S)=C(C)C < C=C(C)C(S)C(C)=C=O < CC1=C=[O+]C(C)(C)C1[S-]
0, 76 ± 3, 98 ± 3, 107 ± 3, 126 ± 3, 362 ± 9

---

C=C[C@@H](CC)[Si@](C)(O)CN < C=CC[Si@@](C)(N)[C@H](O)CC < C=C[Si@@](C)(CN)[C@H](O)CC < CC[C@H]1O[C@H](C)[Si@@]1(C)CN < C=[C-][Si@@](C)([NH2+]C)[C@H](O)CC
0, 51 ± 3, 166 ± 3, 205 ± 3, 350 ± 3

---

CC1NCNCC1(C)C < CNCC(C)(C)C(C)=N < C=NCC(C)(C)C(C)N
0, 42 ± 3, 57 ± 3

---

CCC(=O)C(C)C=O < C/C=C(\CC)OC=O < CC[C@@]12O[C@@H]1O[C@H]2C
0, 18 ± 1, 177 ± 1

---

C[C@H]1O[C@H](F)CC[C@]1(O)S < C[C@@H](O)[C@@]1(S)CC[C@@H](F)O1 < C[C@@H]1O[C@H](F)CC[C@@]1(O)S < C/C(O)=C(/S)CCC(O)F < C[C@@H](O)C(=S)CC[C@H](O)F
0, 1 ± 3, 11 ± 3, 28 ± 3, 39 ± 3

---

O=C=NC(CO)/N=C/P < O=C=NC(P)/N=C/CO < N#COC(CO)NC=P < N#COC(CO)/N=C/P
0, 16 ± 3, 88 ± 3, 105 ± 3

---

CC(=O)C(F)(CO)C(F)=S < CC(=O)[C@@]1(F)CO[C@@]1(F)S < C[C@@]1(O)OC[C@]1(F)C(F)=S < C=C(O)C(F)(CO)C(F)=S
0, 28 ± 3, 42 ± 3, 52 ± 3

---

C[C@@]1(O)CN2C[C@H]1C[C@@H]2S < CN1C[C@@](C)(O)C=C[C@@H]1S < CN1C[C@@]2(C)O[C@H]2C[C@@H]1S < C=CC(S)N(C)CC(C)=O < C[NH+]1CC(C)(O)C=CC1[S-]
0, 9 ± 3, 63 ± 3, 77 ± 3, 80 ± 3

---

CC1(O)C(=O)NC[SiH2]C1=S < C/C(O)=C(\S)[SiH2]CN=C=O < CC(=O)C(=O)NC[SiH2]C=S < CC1(O)C(=S)[SiH2]CN=C1O < C[C@@]1(O)C(=O)N2C[SiH2][C@@]21S
0, 18 ± 3, 24 ± 3, 54 ± 3, 123 ± 3

---

C/C=C1\SCSC12CCNO2 < C=CC(=S)C1(SC)CCNO1 < C=C/C(S)=C(/CCN=O)SC
0, 75 ± 3, 138 ± 3